Calculated start, saddle point and product (gas phase, no zero-point energy; from a machine-learned potential, ±0.03 eV)

CCCC(C)(N=O)OC → C=O.CCC/C(C)=N/O (loss of formaldehyde)

22
reactant, positions in Å
C -3.02 0.33 0.81
C -1.78 -0.28 0.17
C -0.53 0.48 0.59
C 0.77 -0.07 0.01
C 1.97 0.75 0.43
N 0.96 -1.49 0.51
O 1.06 -1.56 1.71
O 0.59 -0.16 -1.38
C 1.72 -0.60 -2.11
H -2.96 0.31 1.90
H -3.92 -0.21 0.52
H -3.15 1.37 0.50
H -1.86 -0.26 -0.91
H -1.69 -1.32 0.47
H -0.43 0.47 1.68
H -0.60 1.52 0.28
H 2.91 0.29 0.11
H 1.90 1.74 0.00
H 1.99 0.82 1.52
H 2.11 -1.54 -1.71
H 2.51 0.15 -2.13
H 1.37 -0.76 -3.13

22
transition state, 1.89 eV above the reactant
C -3.15 0.42 0.43
C -1.84 -0.28 0.10
C -0.65 0.53 0.58
C 0.70 -0.06 0.30
C 1.86 0.81 0.71
N 0.75 -1.44 0.50
O 1.98 -1.87 0.26
O 0.74 -0.16 -1.34
C 1.86 -0.60 -1.86
H -3.26 0.56 1.51
H -4.01 -0.15 0.09
H -3.20 1.41 -0.04
H -1.76 -0.44 -0.97
H -1.82 -1.27 0.56
H -0.71 0.68 1.67
H -0.67 1.53 0.13
H 2.82 0.35 0.50
H 1.79 1.77 0.20
H 1.79 0.99 1.78
H 2.22 -1.56 -0.77
H 2.75 0.02 -1.78
H 1.74 -1.26 -2.72

22
product, -0.42 eV relative to the reactant
C -3.01 0.05 0.46
C -1.63 -0.57 0.29
C -0.54 0.39 0.74
C 0.87 -0.10 0.61
C 1.97 0.86 0.94
N 1.04 -1.29 0.16
O 2.41 -1.60 0.02
O 0.58 1.37 -2.28
C 1.05 0.27 -2.44
H -3.21 0.30 1.50
H -3.79 -0.64 0.13
H -3.11 0.96 -0.13
H -1.46 -0.83 -0.75
H -1.55 -1.49 0.86
H -0.70 0.68 1.79
H -0.61 1.32 0.17
H 2.91 0.35 1.09
H 2.08 1.57 0.11
H 1.70 1.44 1.82
H 2.37 -2.53 -0.22
H 2.09 0.03 -2.15
H 0.46 -0.55 -2.88

Bond lengths, start to saddle to product (Å; atoms in order): C4–O8 1.40, 1.64, 3.25; C9–H20 1.09, 1.50, 3.81; O7–H20 3.58, 1.10, 0.96


C=C1C(=C(C)C)OSOC1N → C=C(C)C1=C(C)C(N)OSO1 ([1,5] hydrogen shift)

22
reactant, positions in Å
C 0.55 0.28 -2.10
C 0.19 0.81 -0.93
C 0.60 0.24 0.37
C 0.49 -1.02 0.80
C 1.01 -1.44 2.15
C -0.15 -2.11 -0.01
O 1.22 1.20 1.20
S 0.18 2.46 1.49
O 0.03 3.03 -0.03
C -0.64 2.08 -0.89
N -2.01 1.90 -0.46
H 1.16 -0.62 -2.15
H 0.25 0.73 -3.03
H 1.70 -2.28 2.03
H 1.52 -0.64 2.66
H 0.19 -1.79 2.77
H -0.68 -1.73 -0.88
H 0.59 -2.83 -0.34
H -0.86 -2.65 0.62
H -0.64 2.55 -1.87
H -2.08 1.21 0.28
H -2.58 1.60 -1.24

22
transition state, 1.60 eV above the reactant
C 0.33 1.41 1.05
C -0.59 0.81 0.17
C -0.70 -0.59 0.14
C 0.36 -1.41 0.55
C 0.56 -2.73 -0.15
C 1.36 -0.91 1.42
O -1.66 -1.22 -0.63
S -2.85 -0.20 -1.14
O -1.91 0.89 -1.90
C -1.17 1.69 -0.94
N -0.19 2.40 -1.70
H 0.62 2.43 0.81
H 0.20 1.26 2.11
H 1.62 -2.96 -0.20
H 0.14 -2.73 -1.16
H 0.07 -3.53 0.41
H 1.34 0.43 1.03
H 2.30 -1.46 1.40
H 1.08 -0.61 2.42
H -1.87 2.41 -0.52
H 0.69 1.91 -1.75
H -0.06 3.34 -1.39

22
product, -0.03 eV relative to the reactant
C 0.76 1.50 0.64
C -0.36 0.74 -0.01
C -0.44 -0.60 0.03
C 0.53 -1.55 0.60
C 1.04 -2.61 -0.33
C 0.89 -1.49 1.89
O -1.51 -1.30 -0.53
S -2.89 -0.40 -0.59
O -2.34 0.85 -1.46
C -1.38 1.63 -0.71
N -0.83 2.55 -1.67
H 1.20 2.22 -0.05
H 0.41 2.05 1.51
H 1.70 -3.30 0.19
H 1.58 -2.16 -1.16
H 0.21 -3.17 -0.76
H 1.55 0.83 0.97
H 1.60 -2.20 2.30
H 0.49 -0.74 2.55
H -1.93 2.21 0.04
H -0.05 2.15 -2.17
H -0.56 3.42 -1.25

Bond lengths, start to saddle to product (Å; atoms in order): C6–H17 1.09, 1.39, 2.58; C1–H17 2.65, 1.41, 1.08


C=CC(C)(CON)OC → C/C=C(/C)CON.C=O (loss of formaldehyde)

22
reactant, positions in Å
C -0.42 1.71 -1.50
C 0.63 0.98 -1.13
C 0.78 0.20 0.15
C 1.78 0.91 1.05
C -0.51 0.05 0.96
O -1.54 -0.54 0.18
N -2.70 -0.66 1.01
O 1.39 -1.06 -0.11
C 0.73 -1.92 -1.02
H -0.39 2.28 -2.42
H -1.32 1.76 -0.92
H 1.52 0.95 -1.75
H 2.73 1.00 0.52
H 1.94 0.34 1.96
H 1.43 1.91 1.30
H -0.30 -0.58 1.83
H -0.84 1.03 1.31
H -3.43 -0.20 0.47
H -2.92 -1.65 0.99
H -0.12 -2.42 -0.55
H 0.37 -1.38 -1.90
H 1.46 -2.66 -1.34

22
transition state, 2.00 eV above the reactant
C -0.24 0.55 -1.98
C 0.71 1.02 -1.06
C 0.72 0.61 0.26
C 1.94 0.90 1.10
C -0.48 0.41 1.14
O -1.61 -0.08 0.43
N -2.65 -0.28 1.39
O 1.08 -1.29 -0.09
C 0.45 -1.81 -1.09
H -0.08 0.76 -3.03
H -1.27 0.45 -1.67
H 1.67 1.33 -1.46
H 2.79 1.13 0.47
H 2.17 0.03 1.71
H 1.75 1.74 1.76
H -0.22 -0.29 1.93
H -0.74 1.37 1.60
H -3.45 0.19 0.98
H -2.86 -1.28 1.32
H -0.52 -2.28 -0.89
H 0.04 -0.81 -1.85
H 1.06 -2.31 -1.84

22
product, 0.18 eV relative to the reactant
C -0.60 0.67 -2.21
C 0.60 0.87 -1.34
C 0.71 0.86 -0.01
C 2.02 1.16 0.66
C -0.37 0.59 1.01
O -1.49 -0.09 0.47
N -2.26 -0.57 1.58
O 0.16 -2.59 1.03
C 0.39 -2.36 -0.14
H -0.78 1.56 -2.81
H -1.49 0.44 -1.64
H 1.52 1.10 -1.88
H 2.77 1.47 -0.07
H 2.39 0.28 1.19
H 1.91 1.95 1.40
H 0.06 -0.02 1.80
H -0.69 1.53 1.47
H -3.19 -0.62 1.20
H -1.94 -1.54 1.69
H -0.41 -2.10 -0.84
H -0.42 -0.14 -2.92
H 1.41 -2.41 -0.54

Bond lengths, start to saddle to product (Å; atoms in order): C3–O8 1.43, 1.96, 3.64; C9–H21 1.09, 1.32, 3.65; C1–H21 3.21, 1.40, 1.09